Isomers, calculated energies in kcal/mol (gas phase, no zero-point energy; best shapes found; ±0.6 kcal/mol)

isomer,energy
NC(=C=O)C(=O)CC(F)F,0.0
NC1(C=O)C(=O)CC1(F)F,8.6
NC(=C=O)/C(O)=C/C(F)F,14.0

isomer,energy
C=C(C#N)C(=S)Br,0.0
N#CC1=C(Br)SC1,1.3
N#C[C@]12C[C@@]1(Br)S2,30.4